Calculated barriers (gas phase, electronic energies; relative to separate molecules; closed-shell steps only; ±0.6 kcal/mol)

product, barrier (kcal/mol)

# C=N/C(S)=C/C.CC1=CP1F
C[C@@H]1C(S)=NC[C@]2(C)[C@H]1P2F	17.0
C=C1C(CN/C(S)=C/C)P1F	37.7

* * *

# CC1(C=S)OCO1
C[C@@]12OCO[C@@H]1S2	32.8
C=O.CC(=O)C=S	34.2

* * *

# N/C=C\C=C\P
N=C/C=C\CP	30.4
N[C@@H]1C=C[C@@H]1P	52.4

* * *

# CCC/C=C(\Cl)CCC
C=C.C=C(Cl)CCCC	60.0
C=C.C=CC(Cl)CCC	64.3
CCC=C=CCCC.Cl	65.5
CCC[C@@H]1CCC[C@H]1Cl	111.0